Loss of methanethiol, calculated barrier and reaction energy (gas phase, no zero-point energy; products apart; closed-shell steps only; machine-learned potential, ±3 kJ/mol)

barrier, reaction energy in kJ/mol
CCC(N)(SC)P(C)C → C/C=C(\N)P(C)C.CS: 179, +73
CSC(=O)/C(=C/O)CN → CS.NCC(=C=O)C=O: 329, +126
CS[C@]1(O)COC[C@@H](C)O1 → CC1COCC(=O)O1.CS: 178, +17
CCC(N)(SC)P(C)C → CCC(=N)P(C)C.CS: 173, +69
CS[C@]1(C)N[C@H]1C#CBr → C=C1NC1C#CBr.CS: 334, +150
CSC(=O)/C(=C/O)CN → CS.O=C1NC/C1=C\O: 260, +133
CSC(N)(Cl)C(C)C → CC(C)C(=N)Cl.CS: 225, +55